Computed reactions and their energies (gas phase, electronic energies; relative to separate molecules; ±1 kcal/mol)

From CC/C=C/C(=O)OC.c1ccncc1
1. CCC(/C=C(\O)OC)c1ccncc1; ΔE = 1.7 kcal/mol  (addition)